Calculated reaction energies (electronic energies, gas phase; relative to separate molecules; ±4 kJ/mol)

CS[C:1](CC(C)C)=[O:2].c1c[nH:4]c[n:3]1>>CS[C:1](CC(C)C)([OH:2])[n:3]1cc[n:4]c1
broken N4–H5; formed C1–N3, O2–H5
ΔE = 10 kJ/mol

CC(C)CC(=O)S[CH3:1].c1n[cH:3][nH][cH:2]1>>CC(C)CC(=O)S[CH2:1][CH:2]1C=N[CH2:3]N1
broken C1–H4; formed C1–C2, H4–C3
ΔE = 23 kJ/mol

CSC(=O)CC(C)[CH3:1].c1n[cH:3][nH][cH:2]1>>CSC(=O)C[C@H](C)[CH2:1][C@@H:2]1C=N[CH2:3]N1
broken C1–H4; formed C1–C2, H4–C3
ΔE = 24 kJ/mol